Calculated relative energies of isomers, kcal/mol (electronic energies, gas phase; best shapes found; ±0.7 kcal/mol)

CNC1(C)CCC1=O < C=C(C)C(=C)ONC < CNOC1=C(C)CC1
0.0, 42.2, 50.2

---

C#CCC(=N)CC(=O)OC < C=C=CC(C=N)C(=O)OC < C#CC[C@H]1N[C@H]1C(=O)OC < C#CC/C=N/C=C(\O)OC < C#CC/C=[NH+]/C=C(\[O-])OC < C#CC/C=[NH+]/C=C(/[O-])OC
0.0, 4.0, 16.2, 25.8, 26.3, 30.0